Calculated reactions (gas phase, electronic energies; closed-shell steps only)

Reactant: C=CC1=NSNOC1=C
Product: C=C/C(=N/[S+]=N)C(=C)[O-]
Barrier: 15.5 ± 0.6 kcal/mol

Reactant: C=CC1=NSNOC1=C
Product: C=C/C(=N/[NH+]=S)C(=C)[O-]
Barrier: 54.4 ± 2.1 kcal/mol

Reactant: C=CC1=NSNOC1=C
Product: C=C=C(C=C)NSN=O
Barrier: 68.4 ± 0.6 kcal/mol

Reactant: C[NH+]1S[B-]1(C)C(C)(C)C
Product: C=[NH+][B-](C)(S)C(C)(C)C
Barrier: 62.9 ± 2.1 kcal/mol

Reactant: CC(C)=C(N)C(O)=C=CCl
Product: C=C(C)/C(N)=C(O)\C=C\Cl
Barrier: 22.6 ± 0.7 kcal/mol

Reactant: CC(C)=C(N)C(O)=C=CCl
Product: C#CC(=O)C(N)=C(C)C.Cl
Barrier: 26.6 ± 0.7 kcal/mol

Reactant: CC(C)=C(N)C(O)=C=CCl
Product: CC1(C)C(N)=C(O)/C1=C/Cl
Barrier: 29.5 ± 0.7 kcal/mol

Reactant: CC(C)=C(N)C(O)=C=CCl
Product: CC(C)C(=[NH2+])C([O-])=C=CCl
Barrier: 36.2 ± 0.7 kcal/mol

Reactant: CC(C)=C(N)C(O)=C=CCl
Product: CC(C)/C(N)=C(/O)C#CCl
Barrier: 43.8 ± 0.7 kcal/mol

Reactant: CC(C)=C(N)C(O)=C=CCl
Product: C=C(C)/C(N)=C(O)\C=C/Cl
Barrier: 58.0 ± 0.7 kcal/mol

Reactant: C=CN=C=C(Cl)C(N)=O
Product: NC(=O)/C(Cl)=C1/CC=N1
Barrier: 38.0 ± 0.6 kcal/mol

Reactant: C=CN=C=C(Cl)C(N)=O
Product: C=CN=C=C(Cl)C(=N)O
Barrier: 47.9 ± 0.6 kcal/mol

Reactant: C=CN=C=C(Cl)C(N)=O
Product: C#C.N#CC(Cl)C(N)=O
Barrier: 55.3 ± 0.6 kcal/mol

Reactant: C=CN=C=C(Cl)C(N)=O
Product: C=C/N=C1\NC(=O)C1Cl
Barrier: 67.5 ± 0.7 kcal/mol

Reactant: C=CN=C=C(Cl)C(N)=O
Product: NC(=O)C/C=N\C#CCl
Barrier: 72.7 ± 0.6 kcal/mol